Lowest calculated barriers found (gas phase, electronic energies; products apart; closed-shell steps only; machine-learned potential)

{"reactant": "C=CS(=O)(=O)CCC1CCC1", "reactions_kcal_mol": [{"product": "C=CS(=O)(O)=CCC1CCC1", "barrier": 62.4, "reaction_energy": 48.4, "error": 0.8, "type": "[1,3] hydrogen shift"}, {"product": "C=C=S(=O)(O)CCC1CCC1", "barrier": 66.1, "reaction_energy": 58.5, "error": 0.8, "type": "[1,3] hydrogen shift"}, {"product": "O=S1(O)=CCC2(CCC2)CC1", "barrier": 91.1, "reaction_energy": 22.1, "error": 0.8}]}

{"reactant": "C=C/C(CN)=C(\\O)NC", "reactions_kcal_mol": [{"product": "C/C=C(/CN)C(=O)NC", "barrier": 19.7, "reaction_energy": -24.2, "error": 0.6, "type": "[1,5] hydrogen shift"}, {"product": "C=CC(=C=NC)CN.O", "barrier": 66.8, "reaction_energy": 23.6, "error": 0.6, "type": "loss of water"}]}

{"reactant": "C=CS(=O)(=O)CCC(C)=O", "reactions_kcal_mol": [{"product": "CC1=CCS(=O)(=O)CCO1", "barrier": 49.2, "reaction_energy": 0.6, "error": 0.8}, {"product": "CC12CCS(=O)(=CCO1)O2", "barrier": 52.4, "reaction_energy": 40.5, "error": 0.8}, {"product": "C=CS(=O)(O)=CCC(C)=O", "barrier": 65.9, "reaction_energy": 44.2, "error": 0.7, "type": "[1,3] hydrogen shift"}, {"product": "C=C=S(=O)(O)CCC(C)=O", "barrier": 66.5, "reaction_energy": 54.8, "error": 0.7, "type": "[1,3] hydrogen shift"}, {"product": "C=CS(=O)(=O)CCC(=C)O", "barrier": 67.4, "reaction_energy": 12.5, "error": 0.7}, {"product": "O=C1CCC=S(=O)(O)CC1", "barrier": 72.3, "reaction_energy": 28.4, "error": 0.7}, {"product": "C=C.C=CS(=O)OC(C)=O", "barrier": 72.7, "reaction_energy": 28.6, "error": 0.9, "type": "loss of ethylene"}]}

{"reactant": "CONC1CCO1", "reactions_kcal_mol": [{"product": "C=CNOC.C=O", "barrier": 45.5, "reaction_energy": 15.1, "error": 0.5, "type": "retro-[2+2] cycloaddition"}]}

{"reactant": "CC1(N)O/C1=N/CCl", "reactions_kcal_mol": [{"product": "CC1(N)C(=O)N1CCl", "barrier": 11.9, "reaction_energy": 2.6, "error": 0.6, "type": "[1,3] shift of a group"}]}

{"reactant": "C=CC(S)(OC)SS", "reactions_kcal_mol": [{"product": "COC1(S)C(C)S1=S", "barrier": 19.0, "reaction_energy": 1.0, "error": 0.6}, {"product": "C=CC(=S)OC.SS", "barrier": 34.0, "reaction_energy": 2.9, "error": 0.6}, {"product": "C=CC(=S)SS.CO", "barrier": 35.0, "reaction_energy": 6.6, "error": 0.6, "type": "loss of methanol"}, {"product": "COC(=S)C(C)SS", "barrier": 40.1, "reaction_energy": -21.5, "error": 2.1}, {"product": "C/C=C(\\S)SS.C=O", "barrier": 49.2, "reaction_energy": 5.8, "error": 0.6, "type": "loss of formaldehyde"}]}